Lowest calculated barriers found (electronic energies, gas phase; products apart; closed-shell steps only)

{
  "reactant": "C=C(C)/C(=C/OC)OC",
  "reactions_kcal_mol": [
    {
      "product": "COC1=C(C)CC1OC",
      "reaction_energy": 4.1,
      "barrier": 34.1,
      "error": 0.4,
      "type": "ring closure (ring of 4)"
    }
  ]
}

* * *

{
  "reactant": "O=C(O)CCc1ccccc1",
  "reactions_kcal_mol": [
    {
      "product": "O=C1CCC2(C=CC=CC2)O1",
      "reaction_energy": 26.1,
      "barrier": 69.2,
      "error": 0.5
    },
    {
      "product": "CCc1ccccc1.O=C=O",
      "reaction_energy": -4.4,
      "barrier": 76.0,
      "error": 0.4,
      "type": "loss of carbon dioxide"
    },
    {
      "product": "O[C@@]12CCC3=C[C@@H](C=C[C@@H]31)O2",
      "reaction_energy": 67.0,
      "barrier": 78.0,
      "error": 0.5
    },
    {
      "product": "O.O=C=CCc1ccccc1",
      "reaction_energy": 38.9,
      "barrier": 79.6,
      "error": 0.5,
      "type": "loss of water"
    },
    {
      "product": "O=C1CC[C@@H]2C=CC=C[C@H]2O1",
      "reaction_energy": 31.4,
      "barrier": 80.5,
      "error": 0.5
    },
    {
      "product": "C=Cc1ccccc1.O[C]O",
      "reaction_energy": 71.0,
      "barrier": 85.9,
      "error": 0.5
    },
    {
      "product": "O=C(O)C1CC12C=CCC=C2",
      "reaction_energy": 37.5,
      "barrier": 86.1,
      "error": 0.5
    },
    {
      "product": "O=C(O)CC=C1C=CCC=C1",
      "reaction_energy": 28.3,
      "barrier": 98.1,
      "error": 0.5,
      "type": "[1,5] hydrogen shift"
    }
  ]
}

* * *

{
  "reactant": "C=C(C=O)C1CC=C(Br)OO1",
  "reactions_kcal_mol": [
    {
      "product": "C=C(C=O)C=O.C=CC(=O)Br",
      "reaction_energy": -48.7,
      "barrier": 6.8,
      "error": 0.8,
      "type": "retro-[4+2] cycloaddition"
    }
  ]
}